Calculated reaction path (gas phase, no zero-point energy; ±5 kJ/mol)

COCC#CC(N)=O → C=C=CC(N)=O.C=O (loss of formaldehyde)

Start (Å)
C -1.01 0.37 -0.23
C 0.16 0.25 -0.50
C 1.60 0.06 -0.77
C -2.41 0.48 0.13
N -3.15 1.24 -0.71
O -2.87 -0.07 1.11
O 2.08 -1.19 -0.34
C 2.02 -1.32 1.07
H 2.15 0.88 -0.30
H 1.78 0.11 -1.85
H -4.14 1.32 -0.54
H -2.75 1.63 -1.55
H 0.99 -1.30 1.43
H 2.59 -0.53 1.56
H 2.47 -2.28 1.31

Saddle point (Å), 190 kJ/mol above the start
C -0.48 0.10 -0.02
C 0.25 0.53 -0.97
C 1.59 0.35 -1.27
C -1.86 0.16 0.52
N -2.71 0.91 -0.23
O -2.18 -0.41 1.54
O 2.24 -0.73 -0.05
C 1.52 -1.12 0.95
H 2.24 1.20 -1.12
H 1.83 -0.24 -2.14
H -3.66 0.98 0.07
H -2.40 1.34 -1.07
H 0.24 -0.62 0.73
H 1.67 -0.64 1.91
H 1.22 -2.17 0.96

Product (Å), 11 kJ/mol from the start
C -0.52 -0.01 0.16
C 0.19 0.46 -0.84
C 0.88 0.94 -1.84
C -1.96 0.30 0.39
N -2.55 1.11 -0.51
O -2.55 -0.17 1.35
O 2.92 -1.44 0.65
C 2.33 -1.85 1.62
H 1.41 1.87 -1.74
H 0.94 0.40 -2.77
H -3.53 1.30 -0.41
H -2.06 1.45 -1.31
H -0.08 -0.66 0.90
H 2.30 -1.27 2.56
H 1.79 -2.81 1.61

Changing bonds at start, saddle and product (Å; atoms numbered as listed): C3–O7 1.41, 1.75, 4.00; C8–H13 1.09, 1.39, 2.78; C1–H13 3.09, 1.26, 1.08


C=CCCC#CC(C)C → CC(C)C1=C=CCC1C

Start (Å)
C -0.83 -0.25 0.96
C 0.27 -0.73 0.89
C 1.61 -1.31 0.78
C -2.16 0.37 1.03
C -3.10 -0.23 -0.00
C -2.05 1.89 0.86
C 2.14 -1.27 -0.66
C 2.26 0.12 -1.20
C 3.40 0.66 -1.63
H 1.58 -2.35 1.12
H 2.29 -0.77 1.43
H -2.56 0.17 2.03
H -3.20 -1.31 0.14
H -4.09 0.22 0.08
H -2.73 -0.05 -1.01
H -1.65 2.13 -0.12
H -1.40 2.32 1.61
H -3.04 2.35 0.95
H 1.47 -1.85 -1.30
H 3.12 -1.76 -0.69
H 1.35 0.70 -1.21
H 4.33 0.11 -1.62
H 3.43 1.68 -2.01

Saddle point (Å), 327 kJ/mol above the start
C -0.25 -0.17 0.57
C 0.06 -1.17 1.40
C 1.36 -1.73 1.07
C -1.51 0.59 0.34
C -2.32 -0.02 -0.80
C -1.24 2.07 0.07
C 1.39 -1.58 -0.46
C 1.00 -0.08 -0.39
C 2.20 0.51 0.28
H 1.84 -2.53 1.62
H 2.07 -0.67 1.25
H -2.10 0.51 1.26
H -2.58 -1.06 -0.57
H -3.24 0.54 -0.96
H -1.75 -0.01 -1.73
H -0.69 2.20 -0.86
H -0.65 2.52 0.87
H -2.17 2.62 -0.02
H 0.64 -2.19 -0.96
H 2.37 -1.75 -0.91
H 0.70 0.44 -1.30
H 3.17 0.29 -0.14
H 2.11 1.47 0.79

Product (Å), 126 kJ/mol from the start
C -0.20 -0.24 0.63
C 0.02 -1.28 1.48
C 0.97 -2.13 1.03
C -1.46 0.55 0.44
C -2.21 0.06 -0.80
C -1.17 2.05 0.34
C 1.32 -1.74 -0.40
C 0.96 -0.21 -0.36
C 2.16 0.62 0.08
H 1.57 -2.81 1.62
H 2.54 0.25 1.03
H -2.09 0.37 1.32
H -2.44 -1.00 -0.72
H -3.15 0.60 -0.91
H -1.62 0.23 -1.70
H -0.55 2.26 -0.53
H -0.65 2.41 1.23
H -2.10 2.61 0.23
H 0.71 -2.25 -1.15
H 2.36 -1.93 -0.64
H 0.61 0.16 -1.33
H 2.97 0.56 -0.66
H 1.90 1.67 0.20

Bond lengths, start to saddle to product (Å; atoms in order): C3–H11 1.09, 1.29, 2.85; C1–C8 3.79, 1.58, 1.53; C9–H11 3.56, 1.54, 1.09